Lowest calculated barriers found (gas phase, no zero-point energy; relative to separate molecules; closed-shell steps only)

**CC/N=C(/N)S.NBSC#CBr**

| product | barrier (kJ/mol) | reaction energy (kJ/mol) | kind |
|---|---|---|---|
| CC/[N+]([BH-](N)SC#CBr)=C(/N)S | -6 ± 4 | -58 ± 4 | addition |
| CCN(C(N)=S)/C(=C/Br)SBN | 116 ± 4 | -208 ± 4 | addition |
| CCN(C(N)=S)/C(Br)=C/SBN | 118 ± 4 | -220 ± 4 | addition |
| C/C=N/C(N)(S)/C(=C/Br)SBN | 142 ± 4 | -134 ± 4 | addition |
| CC/N=C(/N)SC(Br)[C]SBN | 171 ± 9 | 36 ± 4 | addition |

---

**C=C1CCCC1SN(C)C**

| product | barrier (kJ/mol) | reaction energy (kJ/mol) | kind |
|---|---|---|---|
| C=C1CCC[CH-][S+]1N(C)C | 340 ± 3 | 181 ± 3 | [1,2] shift of a group |
| CN1C[C@@]2(C)CCC[C@H]2S1 | 395 ± 3 | -84 ± 3 |  |
| CN1CC[C@@H]2CCC[C@H]2S1 | 426 ± 3 | -81 ± 3 |  |

---

**C=C/C=C(/C)O.CNC(C)N=S**

| product | barrier (kJ/mol) | reaction energy (kJ/mol) | kind |
|---|---|---|---|
| CN[C@@H](C)N1CC=C[C@](C)(O)S1 | 32 ± 9 | -188 ± 9 | [4+2] cycloaddition |
| C=C[C@@H](C(C)=O)N(S)[C@@H](C)NC | 106 ± 9 | -117 ± 9 | addition |